Loss of methanethiol, calculated (electronic energies, gas phase; products apart; closed-shell steps only; from a machine-learned potential)

(barrier, reaction energy; kcal/mol)
- CO[C@@H](N=O)[C@H](N)SC → COC(C=N)N=O.CS: 52.1 ± 0.6, 21.1 ± 0.7
- CS[C@@H]1C=NCC[C@@H]1C → CC1C=CN=CC1.CS: 55.1 ± 0.6, 19.9 ± 0.6
- CSC(F)NS → CS.F/C=N/S: 61.1 ± 0.4, 19.2 ± 0.4
- CSCN=C=CO → C=NC#CO.CS: 62.5 ± 0.5, 34.6 ± 0.5
- CSCC(F)C(=O)Cl → C=C(F)C(=O)Cl.CS: 64.9 ± 0.6, 22.5 ± 0.6
- CSC(C)(Cl)C(C)(C)C → C=C(Cl)C(C)(C)C.CS: 67.0 ± 2.1, 21.4 ± 0.7
- CSC(C)CN → C/C=C/N.CS: 67.8 ± 2.0, 19.3 ± 0.4
- CSC(CN)CC#N → CS.N#C/C=C/CN: 68.9 ± 0.6, 23.1 ± 0.6
- CSCCCN → C=CCN.CS: 68.9 ± 0.5, 23.2 ± 0.4
- CSC(CN)CC#N → CS.N#C/C=C\CN: 69.0 ± 0.6, 23.3 ± 0.6
- C=CCC(CC)SC → C=C/C=C/CC.CS: 70.3 ± 0.6, 18.2 ± 0.6
- CSC(CN)CCC#N → CS.N#CC/C=C/CN: 77.0 ± 0.7, 25.2 ± 0.6